Reactions found by calculation (gas phase, no zero-point energy; reactants and products apart; closed-shell steps only)

CC[C@@H:1]([CH2:2][C@@H](C)CN)[O:3]N>>CC/[CH:1]=[CH:2]\C(C)CN.N[OH:3]
broken C1-O3, C2-H4; formed O3-H4
barrier 69.9 ± 0.7 kcal/mol, ΔE = +16.6 ± 0.7 kcal/mol

---

O=[c:1]1[o:2][n:3](O)cc[c:4]1=S>>O/[N:3]=C/C=[C:4]=S.O=[C:1]=[O:2]
broken C1-C4, O2-N3
barrier 21.8 ± 0.7 kcal/mol, ΔE = -42.4 ± 0.6 kcal/mol

S=c1cc[n:3]([OH:4])[o:2]c1=[O:1]>>S=C(/C=C\[N:3]=[O:4])C([OH:1])=[O:2]
broken O2-N3, O4-H5; formed O1-H5
barrier 35.5 ± 0.7 kcal/mol, ΔE = -17.2 ± 2.1 kcal/mol

---

C1SN1S[CH:2]=[CH2:1].C[c:3]1oc(=O)sc1[OH:4]>>C[C@:3]1([C@H:2](SN2CS2)[CH3:1])OC(=O)SC1=[O:4]
broken O4-H5; formed C1-H5, C2-C3
barrier 13.4 ± 1.0 kcal/mol, ΔE = -43.6 ± 1.0 kcal/mol

C1SN1S[CH:2]=[CH2:1].C[c:3]1oc(=O)sc1[OH:4]>>C[C@@:3]1([C@H:2](SN2CS2)[CH3:1])OC(=O)SC1=[O:4]
broken O4-H5; formed C1-H5, C2-C3
barrier 16.7 ± 1.0 kcal/mol, ΔE = -43.9 ± 1.0 kcal/mol